Partners for OB(O)CCl: lowest computed barriers found (electronic energies, gas phase; reactants and products apart; closed-shell steps only)

| partner | products | barrier (eV) | reaction energy (eV) |
|---|---|---|---|
| methylenetrimethylphosphorane | CP(C)(C)(C)OB(O)CCl | -0.36 ± 0.03 | -1.09 ± 0.03 |
| hydroxylamine | NOB(O)CCl.O | 0.96 ± 0.02 | 0.16 ± 0.02 |
| hydrogen bromide | O[B-]([OH2+])(Br)CCl | 1.01 ± 0.02 | 0.35 ± 0.02 |
| ethanol | CCOB(O)CCl.O | 1.08 ± 0.02 | -0.07 ± 0.02 |
| phosphaethene | OPCB(O)CCl | 1.12 ± 0.02 | -0.27 ± 0.02 |
| methyl vinyl ether | COC(C)OB(O)CCl | 1.82 ± 0.03 | -0.61 ± 0.03 |
| silane | OB(CCl)O[SiH3].[H][H] | 1.84 ± 0.02 | -0.70 ± 0.02 |
| cyclopentadiene | OB(O)[C@@H](Cl)[C@H]1C=CCC1 | 1.96 ± 0.09 | -0.87 ± 0.03 |
| 1,3-butadiene | C/C=C\CC(Cl)B(O)O | 2.18 ± 0.09 | -0.88 ± 0.03 |
| 1-methoxybutadiene | C=CC(COC)OB(O)CCl | 2.70 ± 0.03 | -0.17 ± 0.03 |